Substituent effects on [R]CC(=O)OC(C)=O with ammonia (addition), computed (electronic energies, gas phase; relative to separate molecules; lowest routes found; from a machine-learned potential, ±0.8 kcal/mol)

R = 2-hydroxyethyl: CC(=O)OC(=O)CCCO.N → CC(N)(O)OC(=O)CCCO

R,barrier / kcal/mol,reaction energy / kcal/mol
methoxycarbonyl,30.8,-11.1
nitro,31.2,-9.9
4-pyridyl,31.6,-9.4
difluoromethyl,31.9,-9.8
isopropenyl,33.8,-9.2
propargyl,34.9,-9.7
methylthio,35.6,-7.4
2-hydroxyethyl,36.8,-7.0